Easiest reactions found, calculated (electronic energies, gas phase; relative to separate molecules)

C=C(C=O)CP.CCC1=CN1N
→ CCC1=[N+](N)C1C/C(=C/[O-])CP: Ea = 96 ± 9 kJ/mol, reaction energy -3 ± 9 kJ/mol  (addition)


CO[SiH]1COC(=O)NS1
→ CO[SiH]1COC(O)=NS1: Ea = 187 ± 3 kJ/mol, reaction energy 41 ± 3 kJ/mol  ([1,3] hydrogen shift)
→ CO[SiH]1COC(=O)N1S: Ea = 191 ± 3 kJ/mol, reaction energy -26 ± 3 kJ/mol
→ CO[Si]1(S)COC(=O)N1: Ea = 218 ± 9 kJ/mol, reaction energy -203 ± 3 kJ/mol
→ CO[Si]1(C)OC(=O)NS1: Ea = 225 ± 3 kJ/mol, reaction energy -229 ± 3 kJ/mol
→ CO[SiH](CO)SN=C=O: Ea = 274 ± 3 kJ/mol, reaction energy 46 ± 3 kJ/mol
→ CO[SiH2]COC(=O)N=S: Ea = 327 ± 3 kJ/mol, reaction energy 228 ± 9 kJ/mol
→ CO[SiH](C=O)SNC=O: Ea = 373 ± 3 kJ/mol, reaction energy 56 ± 3 kJ/mol


[N-]=[N+]=CCBr
→ C=C/N=N\Br: Ea = 107 ± 1 kJ/mol, reaction energy 42 ± 1 kJ/mol  ([1,4] shift of a group)
→ C=C[N+](=[N-])Br: Ea = 121 ± 2 kJ/mol, reaction energy 71 ± 1 kJ/mol  ([1,3] shift of a group)
→ N=N/C=C/Br: Ea = 235 ± 2 kJ/mol, reaction energy 30 ± 1 kJ/mol  ([1,4] hydrogen shift)
→ N=N/C=C\Br: Ea = 260 ± 2 kJ/mol, reaction energy 36 ± 1 kJ/mol  ([1,4] hydrogen shift)